Loss of water: 10 computed examples (gas phase, no zero-point energy; products apart; closed-shell steps only; machine-learned potential)

(reaction energy; kcal/mol)
CC(=O)NCC(N)(O)C#N>>CC(=O)NCC(=N)C#N.O  15.4 ± 0.7
N#CCC(O)([SiH3])C#N>>N#C/C=C(/[SiH3])C#N.O  6.3 ± 0.6
N#CCC(O)C#N>>N#C/C=C/C#N.O  10.2 ± 0.5
CCCC(O)(C#N)CC(=O)O>>CCC/C(C#N)=C/C(=O)O.O  14.5 ± 0.8
C=CCCC(O)(C#N)CC>>C=CCC/C(C#N)=C/C.O  8.4 ± 0.7
CC(O)(C#N)C1CC1>>C=C(C#N)C1CC1.O  13.5 ± 0.6
N#CC(O)(CCO)CCF>>N#C/C(=C\CF)CCO.O  15.8 ± 0.7
CC(O)(Cl)C#N>>C=C(Cl)C#N.O  15.9 ± 0.4
CC(O)(C#N)C(F)F>>CC(C#N)=C(F)F.O  14.8 ± 0.6
CC(=O)/C=C\O>>C#CC(C)=O.O  43.1 ± 0.2